Calculated reactions, lowest barriers found (gas phase, electronic energies; reactants and products apart; closed-shell steps only)

# CCC#CC(F)(N=O)OCS
- CCC#C/C(F)=N/O.O=CS: barrier 174 ± 9 kJ/mol; energy change -69 ± 3 kJ/mol
- C=S.CCC#CC(O)(F)N=O: barrier 199 ± 3 kJ/mol; energy change +54 ± 3 kJ/mol
- CCC=C=C(F)N=O.O=CS: barrier 209 ± 3 kJ/mol; energy change +14 ± 3 kJ/mol
- C=O.CCC(S)=C=C(F)N=O: barrier 209 ± 4 kJ/mol; energy change +60 ± 3 kJ/mol  (loss of formaldehyde)
- CCC1=CC(F)(N=O)OCS1: barrier 242 ± 3 kJ/mol; energy change -168 ± 3 kJ/mol
- CC/C=C1/SCOC1(F)N=O: barrier 270 ± 4 kJ/mol; energy change -144 ± 3 kJ/mol
- CC=C=C=C(N=O)OCS.F: barrier 271 ± 3 kJ/mol; energy change +76 ± 3 kJ/mol  (loss of hydrogen fluoride)

# C[C@H](O)C[C@@H](C)N=O
- C/C(CC(C)O)=N/O: barrier 271 ± 2 kJ/mol; energy change -79 ± 2 kJ/mol  ([1,3] hydrogen shift)
- C/C(CC(C)O)=N\O: barrier 279 ± 2 kJ/mol; energy change -85 ± 2 kJ/mol  ([1,3] hydrogen shift)
- C/C=C/C(C)N=O.O: barrier 287 ± 2 kJ/mol; energy change +57 ± 2 kJ/mol  (loss of water)
- C=CCC(C)N=O.O: barrier 301 ± 2 kJ/mol; energy change +65 ± 2 kJ/mol  (loss of water)

# CO/N=C(/C)F.OC#CCCS
- CONC(C)(F)C(=C=O)CCS: barrier 47 ± 4 kJ/mol; energy change -176 ± 4 kJ/mol  (addition)
- CON(C(=C=O)CCS)C(C)F: barrier 169 ± 4 kJ/mol; energy change -143 ± 4 kJ/mol  (addition)
- C=C(F)N(OC)/C(=C/O)CCS: barrier 184 ± 4 kJ/mol; energy change -95 ± 4 kJ/mol  (addition)